Computed barriers and reaction energies (gas phase, electronic energies; relative to separate molecules; closed-shell steps only)

C#CC(C)C[SH:3].C[C:1]#[C:2]C(O)F → C#C[C@@H](C)C[S:3]/[C:1](C)=[CH:2]\[C@@H](O)F (addition): broken S3–H4; formed C1–S3, C2–H4; energy change -34.9 ± 0.8 kcal/mol   barrier 59.5 ± 2.2 kcal/mol